Isomers, calculated energies in kJ/mol (electronic energies, gas phase; best shapes found; from a machine-learned potential)

CCC1(O)C=COCC1 < CC[C@]12CCOC[C@H]1O2 < C=CC(O)(/C=C\O)CC
0, 62 ± 2, 71 ± 2

---

N#CCC#CCC(N)=O < N#CCC#CCC(=N)O < N=C1CC1=C=CC(N)=O < N#CCC1=C=CC(N)O1
0, 51 ± 3, 180 ± 3, 223 ± 3

---

NC(=O)CC#CBr < N=C(O)CC#CBr < NC(=O)C1C=C1Br < N/C(O)=C\C#CBr < NC(=O)/C=C\[C]Br
0, 49 ± 2, 57 ± 2, 69 ± 2, 152 ± 9

---

O[C@H]1C[C@@H](Cl)[C@](F)(Cl)C1 ≈ O[C@@H]1C[C@@](F)(Cl)C[C@@H]1Cl < O[C@H]1C[C@@H](Cl)[C@H](F)[C@@H]1Cl < C[C@@](F)(Cl)[C@H](Cl)CC=O < C[C@@H](Cl)[C@](F)(Cl)CC=O
0, 0, 8 ± 3, 24 ± 3, 25 ± 3

---

Cc1ccc(S)o1 < CC(=O)CC=C=S < C=C=C(S)C(C)=O < CC(=O)CC#CS < C/C(O)=C\C#CS < CC1(O)CC1=C=S < CC1C=C=C(S)O1
0, 73 ± 2, 104 ± 2, 126 ± 2, 145 ± 2, 185 ± 2, 255 ± 2

---

C=C=C(Cl)CCC#N < N#CCCC#CCCl < N#CC1C/C1=C\CCl < C#C/C(CCl)=N\C=C < ClCC1=CCC=C=N1 ≈ N=C=CCC#CCCl < C=C=NC(=C=C)CCl
0, 4 ± 2, 22 ± 2, 92 ± 2, 119 ± 2, 119 ± 2, 127 ± 2